COP(=O)(OC)OC with 9 partners: lowest computed barriers found (gas phase, no zero-point energy; reactants and products apart; closed-shell steps only)

| partner | products | barrier (eV) | reaction energy (eV) |
|---|---|---|---|
| isoprene | C=CC(C)(C)COP(=O)(OC)OC | 3.33 ± 0.10 | -0.98 ± 0.04 |
| hydroxylamine | COP(O)(OC)(OC)ON | 1.35 ± 0.03 | 0.35 ± 0.03 |
| furan | COP(=O)(O)OC.Cc1ccco1 | 2.77 ± 0.04 | -0.71 ± 0.04 |
| silane | CO[PH](OC)(OC)O[SiH3] | 1.33 ± 0.03 | 0.10 ± 0.03 |
| hydrogen cyanide | COP(O)(C#N)(OC)OC | 1.41 ± 0.03 | 1.04 ± 0.03 |
| trimethylamine | COP(O)(CN(C)C)(OC)OC | 3.24 ± 0.04 | 1.61 ± 0.04 |
| pyrrole | COP(O)(OC)(OC)n1cccc1 | 1.87 ± 0.04 | 1.04 ± 0.04 |
| diazomethane | COP1(OC)(OC)CN=NO1 | 1.91 ± 0.03 | 1.47 ± 0.03 |
| hydrazoic acid | COP(O)(N=[N+]=[N-])(OC)OC | 1.29 ± 0.03 | 0.88 ± 0.03 |